Computed activation energies (gas phase, electronic energies; ±0.6 kcal/mol)

**CN/C=C(\OC)SC=O**
  CNC=C=S.COC=O   barrier 46 kcal/mol
  CN/C=C(\OC)OC=S   barrier 56 kcal/mol
  C/N=C\[C@@]1(OC)S[C@H]1O   barrier 62 kcal/mol
  CN[C]C(OC)SC=O   barrier 64 kcal/mol
  CN/C=C(/S)OCC=O   barrier 83 kcal/mol